Calculated relative energies of isomers, kcal/mol (gas phase, no zero-point energy; best shapes found; ±0.7 kcal/mol)

| isomer | energy |
|---|---|
| C=CC1(C)CC(=O)SC1=O | 0 |
| C=CC1(C)CC(=O)OC1=S | 8 |
| C[C@H]1[C@H]2C(=O)OC(=S)[C@@]12C | 8 |
| C=CC1(C)C=C(O)OC1=S | 30 |
| C[C@]12CC(=O)OC[C@H]1C2=S | 33 |
| C=CC(C)(C=C=O)C(O)=S | 34 |
| C=C=C(C)C(=S)OC(=C)O | 55 |

| isomer | energy |
|---|---|
| CC1=NC(C)CCOC1 | 0 |
| C=CC(C)/N=C(/C)CO | 11 |
| C=C(CO)N1[C@H](C)[C@H]1C | 22 |

| isomer | energy |
|---|---|
| C#CCC(Br)CC | 0 |
| C#CC(CC)CBr | 2 |
| CCC1C/C1=C/Br | 6 |

| isomer | energy |
|---|---|
| CP(C)C1CCC=CCC1 | 0 |
| C=C[C@H]1CC[C@@H](P(C)C)C1 | 0 |
| C=CC1(P(C)C)CCCC1 | 1 |
| C=CC1CCCCCP1C | 2 |
| C=CCCC(C=C)P(C)C | 17 |